Calculated reactions, lowest barriers found (electronic energies, gas phase; relative to separate molecules)

# CCC(Br)OBr.S/C=C1\CN1
1. CC[C@H](Br)O[C@@]1([C@H](S)Br)CN1; energy change -62 ± 1 kcal/mol   barrier 24 ± 2 kcal/mol
# CC1CC(Br)=N1
1. C=C(Br)/N=C/C; energy change -5 ± 1 kcal/mol   barrier 34 ± 1 kcal/mol  (ring opening)
2. C=CCC(=N)Br; energy change -8 ± 1 kcal/mol   barrier 76 ± 1 kcal/mol
3. CC1N=C1CBr; energy change 16 ± 1 kcal/mol   barrier 79 ± 1 kcal/mol